Isomers, calculated energies in kJ/mol (gas phase, electronic energies; best shapes found; from a machine-learned potential, ±2 kJ/mol)

isomer,energy
C/C=C(\CF)C(=O)C(C)CS,0
C=C/C(CF)=C(/O)C(C)CS,37
C=C[C@H](CF)[C@@]1(O)SC[C@H]1C,54
C[C@H](CS)[C@@]1(O)CC=C1CF,85

isomer,energy
CB1CCCC1,0
C=CCB(C)C,58
C=CCCBC,109
C=BCCCC,162